Loss of formic acid, calculated barrier and reaction energy (electronic energies, gas phase; products apart; closed-shell steps only; from a machine-learned potential)

(barrier, reaction energy; kJ/mol)
C/C(=C\C(C)N)SC(O)O>>CC(=S)CC(C)N.O=CO  113 ± 3  -26 ± 3
O=COC(S)C(=O)O>>O=C(O)C=S.O=CO  120 ± 2  58 ± 2
O=CONS>>N=S.O=CO  104 ± 2  -25 ± 8
C=CC(=C)C(=C)OC=O>>C#CC(=C)C=C.O=CO  249 ± 2  101 ± 2